[1,5] hydrogen shift, calculated (gas phase, no zero-point energy; closed-shell steps only; from a machine-learned potential)

reaction energy, barrier in kJ/mol
C=N/C=C(/S)CN>>C/N=C/C(=S)CN  -13 ± 2  267 ± 2
C=C1SCC(CC)C1=C=N>>CCC1CSC(C)=C1C#N  -129 ± 3  150 ± 3
COC(=S)Cc1ccco1>>COC(=S)/C=C1\C=CCO1  31 ± 3  396 ± 3
C=NC/C(O)=C(\C)C#N>>C=NCC(=O)C(C)=C=N  64 ± 3  180 ± 3
C=N/N=C1\N=CCCC1=O>>C=NNC1=NC=CCC1=O  -30 ± 3  318 ± 3
NCC1=C(Br)CN=C=N1>>NCc1ncncc1Br  -258 ± 3  254 ± 3
CCC#C/N=C1C=N\1>>CC=C=C=NC1C=N1  -13 ± 2  313 ± 2
C/C(Br)=C(C)/C=C\O>>C=C(Br)/C(C)=C/CO  28 ± 2  390 ± 2
CC1=NC=NC(C)=C(C)C1>>CC1=CC(C)=C(C)NC=N1  21 ± 3  199 ± 3
C=C(C)/C(O)=C(/C)NC>>C/N=C(\C)C(O)=C(C)C  -46 ± 3  107 ± 3
C/N=C1\CCC(Cl)=C1F>>CNC1=C(F)C(Cl)=CC1  26 ± 3  388 ± 3
CC1=CCCC(C=O)=N1>>CC1=NC(=C=O)CCC1  22 ± 3  289 ± 3
CC#CC(C)=S>>C=C=C=C(C)S  53 ± 2  226 ± 2
C=C(N)C1=NCC1>>C/C(N)=C1\CC=N1  19 ± 2  340 ± 2
CCC#C/C=C(/C)O>>CCC=C=CC(C)=O  -18 ± 1  162 ± 1